Loss of hydrogen: 6 computed examples (gas phase, electronic energies; products apart, ions in contact; closed-shell steps only; ±0.017 eV)

(barrier, reaction energy; eV)
[BH3-][OH+]CCN → BOCCN.[H][H]: 1.28, -0.39
OO[SiH2-](Cl)CF → FC[SiH-]1(Cl)OO1.[H][H]: 1.60, -0.11
O/C=C1\CCOC1 → O=CC1=CCOC1.[H][H]: 2.72, +1.06
NC1=C(N)CCC1 → NC1=CCC=C1N.[H][H]: 2.86, +1.26
CC(C)[SiH2]O → C[C@@H]1C[Si@H]1O.[H][H]: 3.87, +2.02
OC1CNSC1 → O=C1CNSC1.[H][H]: 4.01, +1.17